Loss of hydrogen sulfide, calculated (gas phase, no zero-point energy; products apart; closed-shell steps only; machine-learned potential)

(reaction energy, barrier; kcal/mol)
COC(=C=O)C(N)(O)S → COC(=C=O)C(N)=O.S: -8 ± 1, 27 ± 1
CO[C@@](O)(S)S[C@@H](Br)CO → COC(=O)SC(Br)CO.S: -10 ± 1, 36 ± 1
C[C@@]1(N=O)CC[C@@]1(O)S → CC1(N=O)CCC1=O.S: +9 ± 1, 48 ± 1
C=C1OCCC(S)(CC)O1 → C=C1OCC=C(CC)O1.S: +18 ± 1, 57 ± 1
CC(P)(S)C(=O)O → CC(=P)C(=O)O.S: +17 ± 1, 59 ± 1
C/C=C(\CC)SS → C=CC(=S)CC.S: +21 ± 1, 60 ± 1
C/C(CN)=C(\C)C(C)S → C=C/C(C)=C(/C)CN.S: +18 ± 1, 63 ± 2
C=C(OC)C(C)(S)CO → C=C(OC)/C(C)=C/O.S: +16 ± 1, 64 ± 1
C/C(CN)=C(\C)C(C)S → C=C(CN)/C(C)=C\C.S: +20 ± 1, 65 ± 1
CC(S)(CO)CNO → C/C(=C\O)CNO.S: +21 ± 1, 67 ± 1